Isomers by computed energy, kcal/mol (electronic energies, gas phase; best shapes found; machine-learned potential, ±0.7 kcal/mol)

COC(=O)NOC(O)CO  0
CO[C@]1(O)NO[C@@H](O)CO1  15
CO/C(O)=N\OC(O)CO  19

---

C=C=C1NC(F)(CS)C1=O  0
C#CC(=N)/C(O)=C(/F)CS  2
C#CC(=C=O)NC(F)CS  7
C#C[C@H]1N[C@]2(F)CS[C@]12O  10
C#CC1=C(O)C(F)(CS)N1  13
C#C[C]NC(F)(C=O)CS  31